Calculated reactions, lowest barriers found (gas phase, no zero-point energy; reactants and products apart; closed-shell steps only)

product, barrier, reaction energy (kJ/mol)

Start: C=C=NB=O.CC(O)=C=CF
C=C=NB(O)C(F)=C=C(C)O	178 ± 3	-117 ± 3  (addition)
C=C1N=BO/C(=C\F)C1(C)O	217 ± 3	1 ± 3  ([4+2] cycloaddition)


Start: C=C(CC)C(=C)C(N)=O
C=C(CC)C(=C)C(=N)O	190 ± 3	46 ± 3  ([1,3] hydrogen shift)
C=C1C(=O)NC1(C)CC	261 ± 3	27 ± 3
C=CC(=C)CC.N=C=O	336 ± 3	62 ± 3  (loss of isocyanic acid)
C=C1CCC/C1=C(/N)O	351 ± 3	16 ± 3
C=C1/C(=C\C)COC1N	397 ± 3	75 ± 3


Start: CC[C@H]1C[C@H](OC#N)[C@@H]1OC
CC[C@H]1C=C[C@@H]1OC.N=C=O	168 ± 3	-4 ± 3  (loss of isocyanic acid)


Start: C=C(C)C(F)(F)OC(C)O
C=C(C)C(=O)F.CC=O.F	133 ± 3	59 ± 3
C=C(C)C(O)(F)F.CC=O	201 ± 3	50 ± 3  (loss of acetaldehyde)
CC(=O)O.CC(C)=C(F)F	231 ± 3	11 ± 3  (loss of acetic acid)
C=COC(F)(F)C(=C)C.O	318 ± 3	94 ± 3  (loss of water)


Start: CC(C)=C(O)C(C)CO
CC(C)[C@]1(O)OC[C@@H]1C	264 ± 2	13 ± 2
C[C@H]1COC(C)(C)[C@@H]1O	344 ± 2	-31 ± 2
C[C@H]1COC(C)(C)[C@H]1O	345 ± 2	-31 ± 2
CC(C)=C=C(C)CO.O	349 ± 2	110 ± 2  (loss of water)
C.CC(=C=O)C(C)CO	373 ± 2	67 ± 2  (loss of methane)
C=O.CCC(O)=C(C)C	395 ± 2	88 ± 2  (loss of formaldehyde)


Start: CCPC1=CC1OCP
CCPC1C=C1.O=CP	202 ± 3	72 ± 3
C=C.P=C1CC1OCP	211 ± 3	91 ± 3  (loss of ethylene)
CCP=C1C=C1.OCP	214 ± 3	90 ± 3
CC[PH]#C/C=C/OCP	216 ± 9	77 ± 3  (ring opening)